Easiest reactions found, calculated (gas phase, electronic energies; machine-learned potential, ±0.6 kcal/mol)

C=C1OCCC(=C=O)O1

| product | barrier (kcal/mol) | reaction energy (kcal/mol) | kind |
|---|---|---|---|
| O=C1C[C@@]23OCC[C@@]12O3 | 35 | 8 |  |
| C=CC(=C=O)OC(C)=O | 59 | -26 |  |
| C=CC(=C=O)OC(=C)O | 77 | 2 |  |

C#CC/N=C(\BC)OC

| product | barrier (kcal/mol) | reaction energy (kcal/mol) | kind |
|---|---|---|---|
| C=C1CN=C(OC)B1C | 19 | -42 |  |
| COC1=NCC=CB1C | 34 | -50 |  |
| COC1=NCC(C)=CB1 | 48 | -42 |  |
| CBC1C=CN=C1OC | 51 | -39 |  |